[3+2] cycloaddition: 25 computed examples (gas phase, no zero-point energy; relative to separate molecules; closed-shell steps only; ±0.7 kcal/mol)

(reaction energy, barrier; kcal/mol)
C=CC#N.CN=[N+]=[N-] | CN1CC(C#N)N=N1 | -23 | 17
N#C/C=C\c1ccc(C(F)(F)F)cc1.O=[O+][O-] | N#C[C@@H]1OOO[C@@H]1c1ccc(C(F)(F)F)cc1 | -45 | 8
N#C/C=C\c1ccc(C(F)(F)F)cc1.O=[O+][O-] | N#C/C=C\[C@@]12C=CC(C(F)(F)F)=C[C@@H]1OOO2 | -16 | 14
C=CC#N.O=[N+]([O-])O | N#CC1CON(O)O1 | -3 | 31
C=CC#N.C=[O+][O-] | C=CC1=NCOO1 | -57 | -3
N#C/C=C/C=O.O=[O+][O-] | N#C[C@@H]1OOO[C@H]1C=O | -45 | 6
C#[N+][O-].N#C/C=C\C=O | N#C[C@@H]1C=NO[C@@H]1C=O | -36 | 13
C=[O+][O-].N#C/C=C\c1ccc(Cl)cc1 | N#C/C=C\C1=CC=C(Cl)[C@@H]2COO[C@H]12 | -34 | 7
C#[N+][O-].C=CC#N | N#CC1C=NOC1 | -40 | 13
N#C/C=C\C#N.[N-]=[N+]=N | N#C/C=C\c1nn[nH]n1 | -28 | 32
N#C/C=C\C#N.[N-]=[N+]=N | N#C[C@@H]1N=NN[C@@H]1C#N | -15 | 20
C#[N+][O-].CS/C=C\C#N | CS[C@@H]1C=NO[C@@H]1C#N | -37 | 16
N#C/C=C/c1cccs1.O=[O+][O-] | N#C/C=C/C1=C[C@@H]2OOO[C@@H]2S1 | -37 | 11
C=C/C=C/C#N.O=[O+][O-] | N#C/C=C/C1COOO1 | -50 | 5
CC(=O)O/C=C/C#N.O=[O+][O-] | CC(=O)O[C@@H]1OOO[C@H]1C#N | -50 | 5
C=[N+](C)[O-].N#C/C=C/CCl | CN1CN=C(/C=C/CCl)O1 | -25 | 13
N#C/C=C\CC#N.O=[N+]([O-])O | N#CC[C@@H]1ON(O)O[C@@H]1C#N | -2 | 31
CS(=O)/C=C/C#N.[N-]=[N+]=N | CS(=O)C1N=NNC1C#N | -19 | 23
C#[N+][O-].N#C/C=C\F | F/C=C\c1ncno1 | -54 | 16
N#C/C=C\Oc1ccccc1.O=[N+]([O-])O | N#C/C=C\OC1=CC=C[C@@H]2ON(O)O[C@H]12 | 24 | 46
C=CC#N.C=[N+]=[N-] | N#CC1CCN=N1 | -33 | 10
C=CO.CN(C)/C=C\C#N | C[N+]1(C)[CH-][C@@H](C#N)C[C@@H]1O | 23 | 40
CS(=O)/C=C/C#N.[N-]=[N+]=N | CS(=O)C1NN=NC1C#N | -20 | 20
CN=[N+]=[N-].N#C/C=C\OC(F)(F)F | CN1N=N[C@@H](C#N)[C@H]1OC(F)(F)F | -25 | 19
C=[O+][O-].N#C/C=C\CF | FC/C=C\C1=NCOO1 | -57 | -3